Calculated reactions, lowest barriers found (gas phase, electronic energies; reactants and products apart; closed-shell steps only)

Reactant: C#CC(C#C)C=O
Product: C#CC=C=C.[C-]#[O+]
Barrier: 41.0 ± 0.3 kcal/mol
Reaction energy: -7.3 ± 0.3 kcal/mol

Reactant: C#CC(C#C)C=O
Product: C#Cc1ccoc1
Barrier: 54.9 ± 0.3 kcal/mol
Reaction energy: -40.2 ± 0.3 kcal/mol

Reactant: C#CC(C#C)C=O
Product: C#CC1=C=COC1
Barrier: 61.0 ± 0.3 kcal/mol
Reaction energy: 27.8 ± 0.3 kcal/mol

Reactant: C#CC(C#C)C=O
Product: C#CC(C#C)=CO
Barrier: 63.4 ± 0.3 kcal/mol
Reaction energy: -4.8 ± 0.3 kcal/mol


Reactant: OCC1=CCCS1
Product: C1CSC2(C1)CO2
Barrier: 64.9 ± 0.5 kcal/mol
Reaction energy: 12.0 ± 0.5 kcal/mol

Reactant: OCC1=CCCS1
Product: C/C=C\C(=S)CO
Barrier: 71.2 ± 0.5 kcal/mol
Reaction energy: 11.7 ± 0.5 kcal/mol

Reactant: OCC1=CCCS1
Product: C=C1C=CCS1.O
Barrier: 82.2 ± 0.5 kcal/mol
Reaction energy: 5.9 ± 0.5 kcal/mol


Reactant: CCOC(=N)CC
Product: C=C.CCC(N)=O
Barrier: 49.3 ± 0.5 kcal/mol
Reaction energy: 6.4 ± 0.5 kcal/mol

Reactant: CCOC(=N)CC
Product: CCNC(=O)CC
Barrier: 57.0 ± 0.5 kcal/mol
Reaction energy: -15.7 ± 0.5 kcal/mol

Reactant: CCOC(=N)CC
Product: CCC#N.CCO
Barrier: 63.7 ± 0.5 kcal/mol
Reaction energy: 11.8 ± 0.5 kcal/mol

Reactant: CCOC(=N)CC
Product: C/C=C(/N)OCC
Barrier: 71.3 ± 0.5 kcal/mol
Reaction energy: 14.3 ± 0.5 kcal/mol

Reactant: CCOC(=N)CC
Product: CC=C=N.CCO
Barrier: 84.3 ± 0.5 kcal/mol
Reaction energy: 39.2 ± 0.5 kcal/mol

Reactant: CCOC(=N)CC
Product: CC=O.CCC=N
Barrier: 85.6 ± 0.5 kcal/mol
Reaction energy: 21.0 ± 0.5 kcal/mol

Reactant: CCOC(=N)CC
Product: CC.CCOC#N
Barrier: 106.3 ± 0.5 kcal/mol
Reaction energy: 26.7 ± 0.5 kcal/mol


Reactant: CC(=O)CC(=N)OCc1ccc(C)cc1
Product: CC(=O)CC#N.Cc1ccc(CO)cc1
Barrier: 65.3 ± 1.1 kcal/mol
Reaction energy: 13.2 ± 1.1 kcal/mol

Reactant: CC(=O)CC(=N)OCc1ccc(C)cc1
Product: CC(C)=O.Cc1ccc(COC#N)cc1
Barrier: 103.7 ± 1.1 kcal/mol
Reaction energy: 25.1 ± 1.1 kcal/mol


Reactant: CC1C(N)=C1Cl.N#CC/C=N\O
Product: CC1=C(Cl)C1(N)/N=C/C/C=N\O
Barrier: 40.1 ± 0.8 kcal/mol
Reaction energy: -6.4 ± 0.8 kcal/mol


Reactant: COC/C(=C\S)O[SiH3]
Product: C=C(C=S)O[SiH3].CO
Barrier: 34.5 ± 0.6 kcal/mol
Reaction energy: 11.5 ± 0.6 kcal/mol

Reactant: COC/C(=C\S)O[SiH3]
Product: COCC(C=S)O[SiH3]
Barrier: 51.8 ± 0.6 kcal/mol
Reaction energy: 3.8 ± 0.6 kcal/mol

Reactant: COC/C(=C\S)O[SiH3]
Product: C=C(CS)O[SiH3].C=O
Barrier: 52.1 ± 0.6 kcal/mol
Reaction energy: 8.7 ± 0.6 kcal/mol

Reactant: COC/C(=C\S)O[SiH3]
Product: C.S/C=C1\CO[SiH2]O1
Barrier: 65.6 ± 0.6 kcal/mol
Reaction energy: -37.2 ± 0.6 kcal/mol


Reactant: CNC(=O)C(C)COC
Product: C/N=C(/O)C(C)COC
Barrier: 47.4 ± 0.6 kcal/mol
Reaction energy: 14.5 ± 0.6 kcal/mol

Reactant: CNC(=O)C(C)COC
Product: C[NH2+]/C([O-])=C(/C)COC
Barrier: 77.2 ± 0.6 kcal/mol
Reaction energy: 40.0 ± 0.6 kcal/mol

Reactant: CNC(=O)C(C)COC
Product: CCCOC.CN=C=O
Barrier: 86.5 ± 0.6 kcal/mol
Reaction energy: 19.4 ± 0.6 kcal/mol

Reactant: CNC(=O)C(C)COC
Product: C=O.CNC(=O)C(C)C
Barrier: 89.8 ± 2.1 kcal/mol
Reaction energy: 9.2 ± 0.6 kcal/mol

Reactant: CNC(=O)C(C)COC
Product: C.CNC(=O)C(C)C=O
Barrier: 90.6 ± 2.1 kcal/mol
Reaction energy: -1.1 ± 0.6 kcal/mol

Reactant: CNC(=O)C(C)COC
Product: C=N.COCC(C)[C]O
Barrier: 107.8 ± 0.7 kcal/mol
Reaction energy: 93.7 ± 0.6 kcal/mol


Reactant: CC[C@@]1(C)S[C@H]2C[C@@H]1C2
Product: CC[C@@](C)(S)[C@H]1C=CC1
Barrier: 68.2 ± 2.1 kcal/mol
Reaction energy: 16.8 ± 0.6 kcal/mol

Reactant: CC[C@@]1(C)S[C@H]2C[C@@H]1C2
Product: CC[C@@](C)(S)[C@@H]1C=CC1
Barrier: 68.4 ± 2.1 kcal/mol
Reaction energy: 16.5 ± 0.6 kcal/mol

Reactant: CC[C@@]1(C)S[C@H]2C[C@@H]1C2
Product: CC[C@]1(C)C=C[C@@H](C)S1
Barrier: 70.5 ± 2.1 kcal/mol
Reaction energy: -12.8 ± 0.6 kcal/mol

Reactant: CC[C@@]1(C)S[C@H]2C[C@@H]1C2
Product: CC[C@@]1(C)S[C]C[C@@H]1C
Barrier: 70.5 ± 0.6 kcal/mol
Reaction energy: 29.7 ± 0.6 kcal/mol


Reactant: C=C(/C=N/C)C(C)(C)S
Product: C=C1C(NC)SC1(C)C
Barrier: 29.6 ± 0.6 kcal/mol
Reaction energy: 1.2 ± 0.7 kcal/mol

Reactant: C=C(/C=N/C)C(C)(C)S
Product: C=C=CNC.CC(C)=S
Barrier: 47.8 ± 0.6 kcal/mol
Reaction energy: 40.4 ± 0.7 kcal/mol

Reactant: C=C(/C=N/C)C(C)(C)S
Product: C/N=C/C1CSC1(C)C
Barrier: 68.2 ± 2.1 kcal/mol
Reaction energy: -1.3 ± 0.6 kcal/mol

Reactant: C=C(/C=N/C)C(C)(C)S
Product: C=C(C)C(=C)/C=N/C.S
Barrier: 71.4 ± 0.7 kcal/mol
Reaction energy: 20.5 ± 0.6 kcal/mol


Reactant: CSCC(=N)OCN
Product: C=N.CSCC(N)=O
Barrier: 28.4 ± 0.6 kcal/mol
Reaction energy: 7.8 ± 0.6 kcal/mol

Reactant: CSCC(=N)OCN
Product: CSCC(=O)NCN
Barrier: 41.8 ± 0.6 kcal/mol
Reaction energy: -13.4 ± 0.6 kcal/mol

Reactant: CSCC(=N)OCN
Product: CSC=C=N.NCO
Barrier: 81.2 ± 0.6 kcal/mol
Reaction energy: 40.9 ± 0.6 kcal/mol


Reactant: S=C1CNC=C(Cl)O1
Product: C=C=S.N=CC(=O)Cl
Barrier: 56.3 ± 2.1 kcal/mol
Reaction energy: 18.9 ± 0.6 kcal/mol

Reactant: S=C1CNC=C(Cl)O1
Product: SC12CN1C=C(Cl)O2
Barrier: 60.7 ± 0.6 kcal/mol
Reaction energy: 24.3 ± 0.6 kcal/mol

Reactant: S=C1CNC=C(Cl)O1
Product: SC1=CNC=C(Cl)O1
Barrier: 60.7 ± 0.6 kcal/mol
Reaction energy: 8.3 ± 0.6 kcal/mol

Reactant: S=C1CNC=C(Cl)O1
Product: C=C1OC(Cl)(C=N)S1
Barrier: 60.8 ± 2.1 kcal/mol
Reaction energy: 14.8 ± 0.6 kcal/mol


Reactant: CCC1(CC)CC1N
Product: CCC(CC)=C(C)N
Barrier: 69.5 ± 0.6 kcal/mol
Reaction energy: -12.9 ± 0.6 kcal/mol

Reactant: CCC1(CC)CC1N
Product: C=C(N)C(CC)CC
Barrier: 71.1 ± 0.6 kcal/mol
Reaction energy: -12.4 ± 0.6 kcal/mol

Reactant: CCC1(CC)CC1N
Product: CCC1(CC)[CH-]C1[NH3+]
Barrier: 73.6 ± 0.6 kcal/mol
Reaction energy: 70.0 ± 0.6 kcal/mol

Reactant: CCC1(CC)CC1N
Product: CCC(C)(C=N)CC
Barrier: 85.7 ± 0.6 kcal/mol
Reaction energy: -12.7 ± 0.6 kcal/mol

Reactant: CCC1(CC)CC1N
Product: CCC1(C(C)N)CC1
Barrier: 85.8 ± 2.1 kcal/mol
Reaction energy: -1.8 ± 0.6 kcal/mol